Easiest reactions found, calculated (gas phase, electronic energies; reactants and products apart; from a machine-learned potential)

reaction, reaction energy, barrier (kcal/mol)
CC(=O)[C@@]1(Cl)[C@@H]2C[C@@H]21>>CC(=O)C1=CCC1Cl,-17.1 ± 0.6,39.1 ± 0.6
CC(=O)[C@@]1(Cl)[C@@H]2C[C@@H]21>>C=C(O)[C@@]1(Cl)[C@@H]2C[C@@H]21,12.4 ± 0.6,70.1 ± 0.6
CC(=O)[C@@]1(Cl)[C@@H]2C[C@@H]21>>C/C(O)=C(\Cl)C1=CC1,13.7 ± 0.6,70.6 ± 0.6
CC#CON(CC)[SiH2]F>>C/C=N/[SiH2]F.CC=C=O,-54.4 ± 0.6,13.4 ± 0.6
CC#CON(CC)[SiH2]F>>CC#CO[SiH](F)NCC,-83.7 ± 0.6,36.0 ± 2.1
CC1(F)N=C(C=O)CN1>>CC1=NCC(C=O)=N1.F,6.3 ± 0.6,38.9 ± 0.6
CC1(F)N=C(C=O)CN1>>C/C(F)=N/CC(=N)C=O,8.9 ± 0.6,69.7 ± 0.7
CC1(F)N=C(C=O)CN1>>C=NC(C)(F)/N=C/C=O,21.9 ± 0.6,84.7 ± 2.1
CC1(F)N=C(C=O)CN1>>C.O=CC1=NC(F)=NC1,16.4 ± 0.6,105.0 ± 0.6
C=C(S)CBr>>Br.S=C1CC1,35.6 ± 0.4,54.6 ± 0.4
C=C(S)CBr>>CC(=S)CBr,-3.2 ± 0.3,58.0 ± 0.4
C=C(S)CBr>>SC1(Br)CC1,10.5 ± 0.4,65.3 ± 2.0
C=C(S)CBr>>S[C@@H]1C[C@@H]1Br,11.6 ± 0.3,82.6 ± 0.3
C=C(S)CBr>>C#CCBr.S,37.1 ± 0.3,88.6 ± 0.4
C=C(S)CBr>>C=C=CBr.S,36.7 ± 0.3,89.7 ± 0.4
C=C1[SiH2]C1C.C=CCNSC>>C/C=C1\CC(CNSC)C[SiH2]1,-66.0 ± 0.8,23.3 ± 0.8
C=C1[SiH2]C1C.C=CCNSC>>C=CC[NH+]([SiH-]C(C)C=C)SC,-21.4 ± 0.8,26.0 ± 0.8
C=C1[SiH2]C1C.C=CCNSC>>C=CC(C)[SiH2]SC.C=CC=N,-57.5 ± 0.8,40.0 ± 0.8
BN(/C=N/O)C(=C)COC>>BN(/C=N/O)C(=C)C.C=O,8.7 ± 0.7,50.3 ± 0.7
BN(/C=N/O)C(=C)COC>>BN(C#N)C(=C)COC.O,-23.8 ± 0.7,65.4 ± 0.7
BN(/C=N/O)C(=C)COC>>B/N=C/NO.C#CCOC,52.0 ± 0.7,77.9 ± 0.7
CO[C@@](N)(O)[C@@H](N)Cl>>COC(N)(O)C=N.Cl,19.1 ± 0.6,26.4 ± 0.6
CO[C@@](N)(O)[C@@H](N)Cl>>COC(=O)C(N)Cl.N,3.5 ± 0.6,37.5 ± 0.6
CO[C@@](N)(O)[C@@H](N)Cl>>CO.NC(=O)C(N)Cl,5.9 ± 0.6,40.8 ± 0.6
CO[C@@](N)(O)[C@@H](N)Cl>>COC(=N)C(N)Cl.O,11.5 ± 0.6,53.7 ± 0.6
CO[C@@](N)(O)[C@@H](N)Cl>>CO.N=C(O)C(N)Cl,15.6 ± 0.6,54.6 ± 0.6
CSN(C)/C(N)=N/N>>C/N=C(\N)NN.C=S,21.0 ± 0.6,39.5 ± 0.6
CSN(C)/C(N)=N/N>>C/N=C(\N)N(N)SC,3.4 ± 0.6,46.6 ± 0.6
CSN(C)/C(N)=N/N>>CS[NH+](C)C(=N)[N-]N,38.7 ± 0.6,53.6 ± 0.6
CSN(C)/C(N)=N/N>>CSN(C)C(=N)NN,3.7 ± 0.6,66.5 ± 0.6